Isomers, calculated energies in kcal/mol (electronic energies, gas phase; best shapes found; machine-learned potential)

C=[N+](CS)[B-](F)(F)F < C[N+]1([B-](F)(F)F)CS1 < FCN(CS)B(F)F
0.0, 15.3 ± 0.6, 16.6 ± 0.6

C=C=C1C2=[NH+]N2[BH2-][C@]1(C)[C@H](C)F < C=C([BH2-]N1[NH+]=C1C#CC)C(C)F < CC1=C=C2N[N+]23[BH2-]C3(C(C)F)C1
0.0, 4.0 ± 0.8, 16.4 ± 0.9

C=C/C(=C\C)CF < C=C=C(C)C(C)F < CC1=C(CF)C1C
0.0, 9.2 ± 0.5, 29.4 ± 0.5

C/C=C(\O)C=S < C[C@]1(O)[C@H]2S[C@H]21 < C[C@H]1[C@@H]2S[C@]12O
0.0, 31.9 ± 0.4, 38.8 ± 0.4